Isomers, calculated energies in kcal/mol (gas phase, no zero-point energy; best shapes found; machine-learned potential, ±0.6 kcal/mol)

| isomer | energy |
|---|---|
| O=C1CC(CCl)C=C(Cl)O1 | 0 |
| O=CC/C(=C\C(=O)Cl)CCl | 8 |
| O=C=CC(CCl)CC(=O)Cl | 9 |
| OC1=CC(CCl)C=C(Cl)O1 | 17 |
| C=C(O)O/C(Cl)=C\C=C/Cl | 39 |

---

| isomer | energy |
|---|---|
| CSC1=NCCS1 | 0 |
| C=C/N=C(\S)SC | 19 |
| CSC(=S)N1CC1 | 30 |
| C[N+]1(C(=S)[S-])CC1 | 43 |

---

| isomer | energy |
|---|---|
| C=C1NCCC1(C)CN | 0 |
| CCC1(CN)C=NCC1 | 0 |
| NCC1=CCNCCC1 | 10 |
| NC[C@]12CCN[C@H]1CC2 | 11 |
| C=N[C@H]1CC[C@]1(C)CN | 23 |

---

| isomer | energy |
|---|---|
| CC1(C=O)NCCC1=S | 0 |
| C/C(=C/O)C(=S)CC=N | 6 |
| C[C@]12NCC=C1S[C@H]2O | 17 |
| C=C(C=O)NCCC=S | 21 |
| C=NC(C)(C=O)C(=C)S | 23 |

---

| isomer | energy |
|---|---|
| C=C(Cl)CCC[SiH2]Cl | 0 |
| ClC1(Cl)CCC[SiH2]C1 | 11 |
| ClCC1(Cl)CC[SiH2]C1 | 12 |
| ClCC1(Cl)CCC[SiH2]1 | 17 |
| C=CC(Cl)(Cl)C[SiH2]C | 32 |

---

| isomer | energy |
|---|---|
| C[C@H](N)[C@]1(CCl)NCS1 | 0 |
| CC(N)/C(CCl)=[NH+]/C[S-] | 18 |
| CC(N)/C(CCl)=[NH+]\C[S-] | 21 |